Isomers by computed energy, kJ/mol (gas phase, no zero-point energy; best shapes found; ±3 kJ/mol)

isomer,energy
CCC(=C=O)N(C)C=S,0
CN1CSCCC1=C=O,10
C[N+]1=CSCC/C1=C\[O-],17
CN(C)C(=C=O)CC=S,89
C=NCSCCC#CO,169

---

isomer,energy
COC(=O)C(=N)CSC(=O)S,0
COC1=C(CSC(=O)S)NO1,325
CO[C@@]12ON=C1CS[C@@]2(O)S,334
COC1=C(CSC(O)=S)NO1,352